Computed activation energies (gas phase, no zero-point energy; closed-shell steps only; from a machine-learned potential)

From CC(=O)C(O)Cc1ccncc1
* C[C@@]12O[C@H]3C=C(C[C@H]1O)[C@@H]2C=N3, barrier 57.4 ± 0.9 kcal/mol
* CC(=O)[C@@]1(O)C[C@@]12C=CN=CC2, barrier 75.2 ± 2.2 kcal/mol
* CC(=O)C=O.Cc1ccncc1, barrier 94.2 ± 0.8 kcal/mol
* CC=O.O=CCc1ccncc1, barrier 101.9 ± 0.8 kcal/mol  (loss of acetaldehyde)

From CS(=O)(=O)CC(O)CCl
* CS1(=O)(O)CC(CCl)O1, barrier 52.1 ± 0.7 kcal/mol
* C=S(C)(=O)O.O=CCCl, barrier 57.0 ± 0.7 kcal/mol
* C=S(=O)(O)CC(O)CCl, barrier 63.5 ± 0.6 kcal/mol  ([1,3] hydrogen shift)
* CS(=O)(O)=CC(O)CCl, barrier 65.1 ± 0.6 kcal/mol  ([1,3] hydrogen shift)
* CS1(=O)=[O+]CC(O)C1.[Cl-], barrier 68.1 ± 0.7 kcal/mol  (loss of chloride)
* CS(=O)(=O)C/C=C\Cl.O, barrier 76.0 ± 0.6 kcal/mol  (loss of water)

From CC(=O)NCC(O)CCl
* CC(=O)OC(CN)CCl, barrier 51.8 ± 0.6 kcal/mol
* CC(=O)NCCC=O.Cl, barrier 63.6 ± 0.6 kcal/mol  (loss of hydrogen chloride)
* C.O=C=NCC(O)CCl, barrier 89.1 ± 0.6 kcal/mol  (loss of methane)
* CNC(C)=O.O=CCCl, barrier 94.7 ± 0.6 kcal/mol